Computed activation energies (gas phase, no zero-point energy; ±0.6 kcal/mol)

Reactions of O=C=NC(F)(Cl)CO

| product | barrier (kcal/mol) | kind |
|---|---|---|
| O=C(Cl)/N=C(\F)CO | 36.9 | [1,3] shift of a group |
| O=C(F)/N=C(/Cl)CO | 47.5 | [1,3] shift of a group |
| OC1=NC(F)(Cl)CO1 | 53.1 |  |
| O=C=NC(O)(F)CCl | 61.1 |  |
| O=C1NC(F)(Cl)CO1 | 65.9 |  |
| F.O=C=N/C(Cl)=C\O | 67.0 | loss of hydrogen fluoride |
| C=O.O=C/N=C(/F)Cl | 77.5 | loss of formaldehyde |